[R]CC(N)=S ([1,3] hydrogen shift): computed barriers against R (gas phase, electronic energies; closed-shell steps only; lowest routes found; machine-learned potential, ±0.5 kcal/mol)

R = phenyl: NC(=S)Cc1ccccc1 → [NH3+]/C([S-])=C\c1ccccc1

| R | barrier relative to R = H (kcal/mol) | reaction energy (kcal/mol) |
|---|---|---|
| methylthio | -0.5 | 35.2 |
| phenyl | 2.2 | 34.6 |
| 4-methylphenyl | 2.8 | 34.7 |
| tert-butyl | 4.2 | 41.8 |
| H | 0.0 | 38.3 |
| 4-chlorophenyl | 1.9 | 34.6 |
| fluoro | 9.5 | 39.4 |
| dimethylamino | 4.6 | 34.4 |
| mercapto | -0.3 | 32.8 |
(R = H: 76.5 kcal/mol)